Calculated reactions, lowest barriers found (electronic energies, gas phase; products apart)

product, barrier, reaction energy (kcal/mol)

Start: CC(C)(F)C(=O)CCCN
CC(C)(F)C1(O)CCCN1	32.8 ± 0.7	-5.0 ± 0.7
C=CCC(=O)C(C)(C)F.N	74.4 ± 0.7	16.7 ± 0.7
CC(C)(F)/C(O)=C/CCN	75.1 ± 0.7	6.1 ± 0.7
CCCNC(=O)C(C)(C)F	85.2 ± 0.7	-15.8 ± 0.7
C=C(C)F.NCCCC=O	89.5 ± 0.7	31.5 ± 0.7
CC(C)F.NCCC=C=O	89.6 ± 0.7	30.9 ± 0.7
Start: C#C[C@@]1(P)[C@@H](C)[C@@]1(C)C=C
C=C=C(P)C(C)(C=C)C=C	39.1 ± 0.7	-3.9 ± 0.7
C=C=C(C)C(C)C(P)=C=C	46.8 ± 0.7	1.8 ± 0.7
C#CC(P)(C=C)/C(C)=C/C	54.9 ± 0.7	-2.6 ± 0.7
C=C[C@]1(C)[C@H](C)[C@@]12PC2=C	74.4 ± 2.1	-4.4 ± 0.7